Lowest calculated barriers found (gas phase, no zero-point energy; reactants and products apart; ±3 kJ/mol)

Reactant: CO[C@@]1(Cl)NC[C@@H](Cl)C[C@@H]1O
Product: COC1=NC[C@@H](Cl)C[C@@H]1O.Cl
Barrier: 46 kJ/mol
Reaction energy: 33 kJ/mol

Reactant: CO[C@@]1(Cl)NC[C@@H](Cl)C[C@@H]1O
Product: CO[C@@]1(Cl)NCC=C[C@@H]1O.Cl
Barrier: 263 kJ/mol
Reaction energy: 90 kJ/mol

Reactant: CO[C@@]1(Cl)NC[C@@H](Cl)C[C@@H]1O
Product: CO[C@]1(Cl)C=C[C@H](Cl)CN1.O
Barrier: 332 kJ/mol
Reaction energy: 64 kJ/mol

Reactant: CO[C@@]1(Cl)NC[C@@H](Cl)C[C@@H]1O
Product: CO[C@@]1(Cl)[NH2+]C[C-](Cl)C[C@@H]1O
Barrier: 340 kJ/mol
Reaction energy: 285 kJ/mol

Reactant: C=C1NCONC(=C=O)C1=N
Product: C=C(NC=O)C(=N)C(=N)C=O
Barrier: 129 kJ/mol
Reaction energy: -234 kJ/mol

Reactant: C=C1NCONC(=C=O)C1=N
Product: N=C1[C@@]23NOCN[C@@]12CC3=O
Barrier: 151 kJ/mol
Reaction energy: 110 kJ/mol

Reactant: BO.CSC(=O)CCC(C)=O
Product: CSC(CCC(C)=O)OBO
Barrier: 77 kJ/mol
Reaction energy: -162 kJ/mol

Reactant: BO.CSC(=O)CCC(C)=O
Product: CC(=O)CCC1=[S+]C[BH-](O)O1.[H][H]
Barrier: 185 kJ/mol
Reaction energy: -13 kJ/mol

Reactant: BO.CSC(=O)CCC(C)=O
Product: BOC(C)=O.CCC(=O)SC
Barrier: 309 kJ/mol
Reaction energy: -3 kJ/mol

Reactant: C#CCC(=O)SC.c1c[nH]cn1
Product: CSC(=O)CC1=C[C@@H]2N=C[C@H]1N2
Barrier: 120 kJ/mol
Reaction energy: -43 kJ/mol

Reactant: C#CCC(=O)SC.c1c[nH]cn1
Product: C=C(CC(=O)SC)n1ccnc1
Barrier: 243 kJ/mol
Reaction energy: -152 kJ/mol

Reactant: C#CCC(=O)SC.c1c[nH]cn1
Product: C=C(CC(=O)SC)C1N=CC=N1
Barrier: 243 kJ/mol
Reaction energy: -100 kJ/mol